Computed reactant, transition state and product (gas phase, no zero-point energy; ±3 kJ/mol)

CC1(C)NC=C=C(N)N1N → CC1(C)N(N)C(N)=C2CN21

22
reactant, positions in Å
C 1.032 -1.434 0.577
C 0.321 -0.575 -0.468
C -0.368 -1.441 -1.507
N 1.208 0.350 -1.158
C 1.749 1.361 -0.348
C 1.042 1.984 0.627
C -0.273 1.476 0.709
N -1.216 2.202 1.363
N -0.671 0.287 0.203
N -1.816 -0.386 0.683
H 1.561 -0.797 1.285
H 1.748 -2.094 0.089
H 0.307 -2.045 1.113
H 0.390 -1.996 -2.059
H -1.040 -2.152 -1.036
H -0.921 -0.817 -2.206
H 1.873 -0.129 -1.746
H 2.770 1.631 -0.600
H -0.884 3.123 1.601
H -2.189 2.098 1.136
H -1.913 -0.197 1.674
H -2.638 -0.038 0.205

22
transition state, 282 kJ/mol above the reactant
C 0.994 -1.502 0.433
C 0.283 -0.600 -0.576
C -0.466 -1.440 -1.594
N 1.211 0.246 -1.327
C 1.701 1.336 -0.527
C 1.144 1.863 0.667
C -0.166 1.347 0.823
N -1.007 2.005 1.666
N -0.663 0.292 0.143
N -1.946 -0.224 0.403
H 1.548 -0.917 1.167
H 1.679 -2.168 -0.090
H 0.258 -2.108 0.961
H 0.276 -1.972 -2.186
H -1.132 -2.152 -1.115
H -1.041 -0.802 -2.262
H 2.316 0.343 -0.344
H 2.425 1.936 -1.072
H -0.611 2.867 2.000
H -2.002 1.967 1.538
H -2.077 -0.301 1.406
H -2.650 0.396 0.023

22
product, 63 kJ/mol relative to the reactant
C 0.785 -1.456 0.322
C 0.101 -0.518 -0.662
C -0.488 -1.274 -1.830
N 0.961 0.572 -1.175
C 2.079 1.075 -0.359
C 0.758 1.711 -0.252
C -0.301 1.396 0.539
N -0.767 1.982 1.701
N -0.977 0.287 0.015
N -1.848 -0.443 0.843
H 1.082 -0.932 1.232
H 1.672 -1.884 -0.142
H 0.108 -2.261 0.600
H 0.288 -1.855 -2.326
H -1.267 -1.950 -1.478
H -0.909 -0.569 -2.542
H 2.444 0.479 0.469
H 2.848 1.561 -0.944
H -0.315 2.863 1.885
H -1.772 2.083 1.735
H -1.609 -0.322 1.822
H -2.795 -0.130 0.688

Changing bonds at start, saddle and product (Å; atoms numbered as listed): N4–H17 1.01, 1.48, 2.22; N4–C6 2.43, 2.57, 1.48; C5–H17 2.05, 1.18, 1.08